Loss of hydrogen bromide: 6 computed examples (electronic energies, gas phase; products apart; closed-shell steps only; machine-learned potential, ±3 kJ/mol)

(barrier, reaction energy; kJ/mol)
- COC(O)(Br)SCC=O → Br.COC(=O)SCC=O: 64, -34
- C[C@@](O)(Br)[Si@@](C)(N)[SiH2]O → Br.CC(=O)[Si](C)(N)[SiH2]O: 101, 65
- COC(C)=C=C(Br)C(C)O → Br.C=C(C#CC(C)O)OC: 169, 99
- NCC1CC/C1=C(\O)Br → Br.NCC1CCC1=C=O: 171, 55
- C#C[C@@H]1O[C@@]1(C)Br → Br.C#CC1OC1=C: 209, 130
- C=C[C@@](C)(Br)[C@@H](N)Cl → Br.C=C=C(C)C(N)Cl: 245, 126